Calculated reactions, lowest barriers found (gas phase, no zero-point energy; reactants and products apart; closed-shell steps only; from a machine-learned potential)

C[C@](O)(F)O[C@@H](F)Br
1. CC(=O)OC(F)Br.F; energy change 0.7 ± 0.6 kcal/mol   activation energy 36.1 ± 0.6 kcal/mol  (loss of hydrogen fluoride)
2. CC(=O)F.OC(F)Br; energy change 1.6 ± 0.6 kcal/mol   activation energy 43.0 ± 0.6 kcal/mol
3. C=C(O)OC(F)Br.F; energy change 26.3 ± 0.6 kcal/mol   activation energy 52.6 ± 0.6 kcal/mol  (loss of hydrogen fluoride)
4. C=C(F)OC(F)Br.O; energy change 31.3 ± 0.6 kcal/mol   activation energy 81.2 ± 0.6 kcal/mol  (loss of water)
5. C.O=C(F)OC(F)Br; energy change 6.9 ± 0.6 kcal/mol   activation energy 86.0 ± 0.6 kcal/mol  (loss of methane)

* * *

O=NC12CPN1O2
1. [O-]/N=C1\C[PH]#[N+]O1; energy change 2.0 ± 2.1 kcal/mol   activation energy 29.3 ± 2.1 kcal/mol  (ring opening)
2. O/N=C1\CP=NO1; energy change -45.7 ± 0.5 kcal/mol   activation energy 42.0 ± 0.6 kcal/mol

* * *

COCN=C=N.OSC1=CC1
1. C=NC#N.CO.O=S=C1CC1; energy change -1.3 ± 0.8 kcal/mol   activation energy 14.4 ± 0.8 kcal/mol  (loss of methanol)
2. CO/C=N/C(=N)[C@H]1C[C@@H]1SO; energy change -59.0 ± 0.8 kcal/mol   activation energy 25.4 ± 0.8 kcal/mol  (addition)

* * *

C=CC1=C(C)N1.CCSS
1. CCSSCCC1=C(C)N1; energy change -20.8 ± 0.7 kcal/mol   activation energy 40.1 ± 0.7 kcal/mol  (addition)
2. C/C=C1/N[C@]1(C)[C@@H](C)SS; energy change -49.2 ± 0.7 kcal/mol   activation energy 44.2 ± 0.7 kcal/mol  (addition)

* * *

CN1C(=O)CCC(=O)C1O
1. C/N=C(\O)CCC(=O)C=O; energy change 25.6 ± 0.7 kcal/mol   activation energy 51.0 ± 0.7 kcal/mol
2. CNC(=O)CCC(=O)C=O; energy change 9.0 ± 0.7 kcal/mol   activation energy 52.1 ± 0.7 kcal/mol
3. CN1C(O)=CCC(=O)C1O; energy change 23.9 ± 0.7 kcal/mol   activation energy 63.4 ± 0.7 kcal/mol  ([1,3] hydrogen shift)
4. C=NC(=O)CC/C(O)=C/O; energy change 30.5 ± 0.7 kcal/mol   activation energy 68.2 ± 0.7 kcal/mol
5. CN1C(=O)CC=C(O)C1O; energy change 7.4 ± 0.7 kcal/mol   activation energy 72.9 ± 0.7 kcal/mol  ([1,3] hydrogen shift)
6. CNC(O)C(=O)CC=C=O; energy change 35.0 ± 0.7 kcal/mol   activation energy 76.7 ± 0.7 kcal/mol
7. CCC(=O)N(C)C=O.[C-]#[O+]; energy change 3.0 ± 0.7 kcal/mol   activation energy 76.8 ± 0.7 kcal/mol  (loss of carbon monoxide)

* * *

C=NC1(OO)ONCC=C1C
1. C/N=C(OO)/C(C)=C\CN=O; energy change 14.8 ± 0.8 kcal/mol   activation energy 58.4 ± 0.8 kcal/mol
2. C=N/C(OO)=C(/C)CCN=O; energy change 20.2 ± 0.8 kcal/mol   activation energy 68.8 ± 0.8 kcal/mol

* * *

F[C@]12B[C@H]1C2.NC(=O)C=O
1. N[C@@H](C=O)OB1[C@H]2C[C@@]12F; energy change -25.5 ± 0.7 kcal/mol   activation energy 18.1 ± 0.7 kcal/mol  (addition)
2. N/C(O)=C/OB1[C@H]2C[C@@]12F; energy change -21.8 ± 0.7 kcal/mol   activation energy 55.4 ± 2.2 kcal/mol  (addition)

* * *

C[SiH2]C1CCCO1
1. C[SiH]1CCCCO1; energy change -45.7 ± 0.5 kcal/mol   activation energy 58.3 ± 0.5 kcal/mol
2. CC1CCCO[SiH2]1; energy change -33.0 ± 0.5 kcal/mol   activation energy 62.0 ± 0.5 kcal/mol
3. C[SiH2]/C=C/CCO; energy change 4.2 ± 0.5 kcal/mol   activation energy 81.3 ± 0.5 kcal/mol
4. C[SiH2]CCCC=O; energy change -5.4 ± 0.5 kcal/mol   activation energy 81.8 ± 2.1 kcal/mol
5. C=CCC(O)[SiH2]C; energy change 8.6 ± 0.5 kcal/mol   activation energy 83.4 ± 0.5 kcal/mol